Isomers by computed energy, kcal/mol (electronic energies, gas phase; best shapes found; from a machine-learned potential, ±0.5 kcal/mol)

C=NC(F)(F)C(C)CO  0.0
C=C(CO)C(F)(F)NC  3.5
CNC(F)(F)C1(C)CO1  8.1
CN1C(F)(F)C1(C)CO  18.6

CCC(O)(O)CCC(=O)O  0.0
CCC1(O)CCC(O)(O)O1  8.0
CCC(O)(O)CC=C(O)O  23.0

C=CN(C#N)C=C  0.0
N=C=NC1C=CC1  11.0
N#CN1[C@H]2CC[C@H]21  15.8

OBC1=CNCC1  0.0
OBC1C=CNC1  10.8
N=CC1(BO)CC1  18.2
OBC1[C]NCC1  32.8